Addition, calculated (gas phase, electronic energies; relative to separate molecules; closed-shell steps only; ±0.8 kcal/mol)

barrier, reaction energy in kcal/mol
- C=C1OP1.C=NC(O)F → C=C1OP1N(C)C(O)F: 28, -38
- CC(=O)P1NO1.FC/C=N\C=S → C[C@@H](O[C@@H](CF)N=C=S)P1NO1: 25, -27
- CC1=C([SiH3])P1.CCOC(N)=S → CCOC(=S)N[C@@]1(C)P[C@@H]1[SiH3]: 47, -28
- CB1SC1C=O.CO/N=C1/NS1 → CON(C1=NS1)[C@@H](O)[C@H]1SB1C: 19, -9
- N=CC(O)CO.S=CC1NS1 → OC[C@@H](O)/C=N\SC[C@H]1NS1: 46, -10
- C=CSF.Cc1csc(N)c1 → CC1=CSC(=N)[C@@H]1[C@H](C)SF: 33, -18
- COOC(O)O.S=C(Br)C1=CC1 → COO[C@@H](O)O[C@@H]1C/C1=C(\S)Br: 39, -19
- CCNC(N)=S.O=NC1=C(F)C1 → CCNC(=N)SC1(F)C/C1=N/O: -5, -46
- CN=C1CC1.O=C1CCC1=S → CN(C1=CC1)C1(O)CCC1=S: 30, 0
- C1=CC2=C(C2)O1.NCC1C=NO1 → NCC1=CN([C@@]23C=CO[C@@H]2C3)O1: 18, -56
- C=C1C=CC1S.CCC(O)S → C=C1C[C@@H](S[C@H](O)CC)[C@@H]1S: 51, -26
- C#CCCN=C.CC(O)/C=C/O → C#CCCNCO/C=C/C(C)O: 30, -16
- COC=C=C=O.NC([SiH3])CO → CO/C=C/C(=O)OCC(N)[SiH3]: 36, -45
- C=C(C)CCF.C=C(S)CBr → C/C(=C\CF)CCC(S)CBr: 32, -22
- C=C1NCO1.S/N=N\C1CC1 → CC1(N(S)N=C2CC2)NCO1: 37, -12
- N#CC(N)=S.NC1=CCC1P → N=C(C(N)=S)[C@@H]1C[C@H](P)C1=N: 30, -25
- CCCC#CS.N/C=C(\N)Br → CCC/C(=C\S)C(N)C(=N)Br: 33, -42
- CCC(C)ON.NCOC=C=O → CC(CC/C(O)=C/OCN)ON: 76, -26
- C/C=N/C=N.CC(Cl)CCP → C[C@@H](Cl)[C@H](CP)[C@@H](C)NC=N: 75, -22
- C=C=C(C)CC.CC(C)=C(S)Cl → C=CC(C)(CC)C(C)(C)C(=S)Cl: 20, -29
- C#CC(O)O.C=C1NCC1F → C#C[C@@H](O)OC[C@@H]1NC[C@H]1F: 65, -13
- C#CC(O)(O)O.C/C(=C\Br)ON → C=C(ON)C(Br)/C=C/C(O)(O)O: 33, -43
- CCCC#CS.N/C=C(\N)Br → CCC/C=C(\S)C(N)(Br)C=N: 31, -42
- C=C1SC=C1N.CCC#CN → CCC#CNCC1=C(N)CS1: 48, -20
- C=NC(S)OC.OC/C=N/O → CO/C(S)=N\CC(CO)NO: 33, -24